Easiest reactions found, calculated (electronic energies, gas phase; relative to separate molecules; ±0.8 kcal/mol)

# C=C(O)OO.C=NC1(C)CS1
- CC1(NCCC(=O)OO)CS1: barrier 7.1 kcal/mol, energy change -47.9 kcal/mol
- C=C(O)OOCNC1(C)CS1: barrier 33.6 kcal/mol, energy change -17.3 kcal/mol